Computed reactions and their energies (gas phase, no zero-point energy; relative to the pair in contact; products in contact; from a machine-learned potential, ±0.6 kcal/mol)

product, reaction energy (kcal/mol)

Start: CS.N#CCCN=C=[N-]
C[S-].N#CCCNC#N	-1.9  (hydrogen transfer between molecules)
CC#N.CSCN=C=[N-]	4.5
N#CCC/N=C(/[NH-])CS	7.8  (addition)